Computed reactant, transition state and product (gas phase, no zero-point energy; ±3 kJ/mol)

C=C(CC(=S)N=S)[C@H]1C[C@@H]1S → C=C(CSN=C=S)[C@H]1C[C@@H]1S ([3,3] sigmatropic shift)

Start (Å)
C 0.69 1.96 -0.61
C 0.42 0.66 -0.41
C 1.14 -0.42 -1.19
C 1.85 -1.36 -0.25
S 1.40 -2.88 0.11
N 3.02 -0.82 0.27
S 3.09 -0.17 1.69
C -0.59 0.18 0.56
C -1.86 0.93 0.82
C -1.90 -0.35 0.02
S -2.65 -1.78 0.76
H 0.16 2.72 -0.06
H 1.43 2.27 -1.33
H 1.86 0.03 -1.87
H 0.42 -1.01 -1.76
H -0.20 -0.38 1.40
H -2.26 0.89 1.83
H -2.04 1.84 0.28
H -2.06 -0.23 -1.04
H -1.73 -2.67 0.36

Saddle point (Å), 30 kJ/mol above the start
C 1.20 1.74 -0.00
C 0.43 0.64 -0.34
C 0.96 -0.31 -1.30
C 1.79 -1.39 -0.38
S 1.33 -2.96 -0.39
N 2.78 -0.77 0.20
S 2.80 0.50 1.14
C -0.67 0.20 0.54
C -1.99 0.92 0.63
C -1.90 -0.43 -0.04
S -2.65 -1.82 0.78
H 0.85 2.41 0.78
H 1.93 2.12 -0.70
H 1.67 0.12 -2.00
H 0.22 -0.93 -1.79
H -0.32 -0.24 1.47
H -2.46 0.98 1.60
H -2.14 1.77 -0.02
H -1.98 -0.42 -1.11
H -1.66 -2.69 0.51

Product (Å), -117 kJ/mol from the start
C 1.53 1.48 0.01
C 0.41 0.63 -0.52
C 0.40 0.31 -1.82
C 2.08 -1.83 0.25
S 1.51 -3.16 -0.39
N 2.61 -0.88 0.74
S 2.47 0.66 1.34
C -0.59 0.16 0.47
C -1.92 0.86 0.62
C -1.85 -0.53 0.06
S -2.47 -1.87 1.06
H 1.15 2.38 0.52
H 2.21 1.77 -0.78
H 1.16 0.68 -2.49
H -0.37 -0.32 -2.24
H -0.17 -0.19 1.41
H -2.31 0.98 1.62
H -2.15 1.65 -0.08
H -2.04 -0.63 -1.00
H -1.48 -2.73 0.79

Bond lengths, start to saddle to product (Å; atoms in order): C3–C4 1.51, 1.64, 3.42; C1–S7 3.95, 2.32, 1.82


CCC(N)(Cl)C1=NCN1O → C=N/C(=N/O)C(N)(Cl)CC (ring opening)

Start (Å)
C 1.13 -0.22 2.00
C 1.15 0.78 0.86
C 0.99 0.19 -0.53
N 0.98 1.26 -1.50
Cl 2.38 -0.88 -0.91
C -0.25 -0.67 -0.61
N -0.47 -1.94 -0.53
C -1.91 -1.63 -0.57
N -1.56 -0.21 -0.89
O -2.05 0.78 0.02
H 0.16 -0.71 2.08
H 1.34 0.28 2.94
H 1.88 -1.00 1.85
H 2.09 1.33 0.84
H 0.35 1.51 0.99
H 0.21 1.89 -1.30
H 0.85 0.89 -2.43
H -2.48 -2.14 -1.35
H -2.38 -1.71 0.41
H -2.61 1.33 -0.54

Saddle point (Å), 77 kJ/mol above the start
C 0.92 -0.34 1.97
C 1.07 0.74 0.91
C 0.95 0.24 -0.53
N 1.06 1.37 -1.42
Cl 2.33 -0.84 -0.89
C -0.30 -0.58 -0.71
N -0.44 -1.90 -0.73
C -1.77 -1.94 -0.40
N -1.55 -0.08 -0.94
O -1.75 1.20 -0.36
H -0.08 -0.78 1.96
H 1.08 0.09 2.96
H 1.64 -1.14 1.82
H 2.04 1.23 0.98
H 0.30 1.50 1.04
H 0.27 1.99 -1.25
H 1.01 1.06 -2.38
H -2.42 -2.65 -0.90
H -2.08 -1.61 0.58
H -2.47 1.56 -0.89

Product (Å), -52 kJ/mol from the start
C 0.61 -0.17 2.00
C 0.98 0.82 0.91
C 0.85 0.28 -0.51
N 1.13 1.33 -1.46
Cl 2.13 -0.96 -0.74
C -0.51 -0.39 -0.74
N -0.56 -1.73 -1.14
C -1.32 -2.51 -0.49
N -1.65 0.21 -0.68
O -1.53 1.58 -0.38
H -0.44 -0.46 1.93
H 0.76 0.27 2.98
H 1.22 -1.07 1.93
H 2.01 1.15 1.01
H 0.34 1.70 0.98
H 0.38 2.01 -1.41
H 1.15 0.95 -2.40
H -1.42 -3.54 -0.83
H -1.88 -2.20 0.39
H -2.44 1.87 -0.48

Changing bonds at start, saddle and product (Å; atoms numbered as listed): C8–N9 1.50, 1.95, 2.75


CCC1=NC(=C=S)CCC1 → CCC12CCCC(=N1)C2=S (ring closure (ring of 4))

Start (Å)
C -0.19 2.36 1.61
C -0.22 2.12 0.10
C -0.03 0.67 -0.23
N 1.16 0.27 -0.53
C 1.36 -1.09 -0.83
C 2.60 -1.51 -0.98
S 4.04 -2.07 -1.15
C 0.20 -2.04 -1.00
C -0.87 -1.69 0.03
C -1.24 -0.22 -0.13
H 0.78 2.07 2.02
H -0.35 3.41 1.84
H -0.96 1.78 2.12
H 0.58 2.69 -0.38
H -1.17 2.46 -0.31
H -0.22 -1.92 -2.01
H 0.53 -3.07 -0.90
H -1.75 -2.32 -0.09
H -0.47 -1.86 1.03
H -1.86 0.12 0.70
H -1.84 -0.08 -1.03

Saddle point (Å), 236 kJ/mol above the start
C 0.34 2.03 1.72
C 0.17 1.99 0.21
C 0.11 0.59 -0.35
N 0.45 0.36 -1.66
C 0.91 -0.93 -1.40
C 1.62 -0.69 -0.22
S 2.93 -0.66 0.66
C -0.04 -2.03 -1.61
C -0.98 -1.79 -0.36
C -1.02 -0.33 0.15
H 1.22 1.48 2.03
H 0.45 3.06 2.06
H -0.53 1.61 2.24
H 0.99 2.51 -0.28
H -0.75 2.50 -0.09
H -0.58 -1.85 -2.54
H 0.37 -3.03 -1.58
H -1.99 -2.13 -0.59
H -0.59 -2.42 0.44
H -1.04 -0.34 1.24
H -1.95 0.16 -0.17

Product (Å), 172 kJ/mol from the start
C 0.38 1.96 1.83
C 0.31 1.94 0.31
C 0.23 0.55 -0.26
N 0.25 0.35 -1.76
C 0.77 -0.84 -1.53
C 1.38 -0.44 -0.25
S 2.76 -0.64 0.56
C -0.08 -2.03 -1.68
C -0.92 -1.78 -0.35
C -1.06 -0.29 0.07
H 1.23 1.39 2.19
H 0.47 2.98 2.20
H -0.52 1.54 2.28
H 1.21 2.41 -0.10
H -0.55 2.51 -0.05
H -0.71 -1.95 -2.56
H 0.42 -2.99 -1.63
H -1.91 -2.22 -0.47
H -0.41 -2.31 0.45
H -1.29 -0.23 1.13
H -1.88 0.18 -0.48

Changing bonds at start, saddle and product (Å; atoms numbered as listed): C3–C6 3.50, 1.98, 1.52